Isomers by computed energy, kcal/mol (gas phase, electronic energies; best shapes found; machine-learned potential, ±0.4 kcal/mol)

| isomer | energy |
|---|---|
| O=CCNCO | 0.0 |
| C=NCC(O)O | 0.8 |
| C=NC(O)CO | 6.0 |
| OCN1CC1O | 20.0 |
| [CH2-]/[N+](=C\O)CO | 43.5 |

---

| isomer | energy |
|---|---|
| O/C=C1\OCC(F)CC1=S | 0.0 |
| O=C[C@@H]1OC[C@H](F)CC1=S | 3.6 |
| O[C@@H]1SC2=C1OC[C@H](F)C2 | 9.7 |